Lowest calculated barriers found (gas phase, electronic energies; reactants and products apart; closed-shell steps only)

From N[C@@]1(O)O[C@H]1O.SC#CC1CC1

| product | barrier (kcal/mol) | reaction energy (kcal/mol) |
|---|---|---|
| N[C@@]1(O/C(=C/S)C2CC2)O[C@H]1O | 46.9 ± 0.9 | -26.7 ± 0.8 |
| N[C@@]1(O/C(S)=C/C2CC2)O[C@H]1O | 50.8 ± 0.8 | -25.9 ± 0.8 |

---

From C[C@@H]1C[C@@](F)(Cl)[C@@](N)(ON)C1

| product | barrier (kcal/mol) | reaction energy (kcal/mol) |
|---|---|---|
| C[C@H]1CC(=N)[C@](F)(Cl)C1.[NH3+][O-] | 40.9 ± 0.8 | +42.7 ± 0.8 |
| C[C@@H]1C=C(F)[C@@](N)(ON)C1.Cl | 60.7 ± 0.8 | +21.2 ± 0.8 |
| C[C@@H](CC(=N)ON)C[C@@H](F)Cl | 101.9 ± 0.8 | +6.4 ± 0.8 |

---

From C/C(=C/N)C(=O)C#CNO

| product | barrier (kcal/mol) | reaction energy (kcal/mol) |
|---|---|---|
| C/C(C=N)=C(/O)C#CNO | 9.7 ± 0.7 | +7.0 ± 0.7 |
| C/C(=C/N)C([O-])=C=C[NH+]=O | 82.0 ± 2.1 | +29.4 ± 0.7 |